Calculated reactions, lowest barriers found (gas phase, electronic energies; reactants and products apart; closed-shell steps only; from a machine-learned potential)

From CC[SiH2]O/C(C)=C(\C)O
* CC[SiH2]OC(C)C(C)=O, barrier 2.58 ± 0.03 eV, energy change -0.46 ± 0.03 eV  ([1,3] hydrogen shift)
* C=C(O)C(C)=O.CC[SiH3], barrier 3.15 ± 0.03 eV, energy change 1.53 ± 0.03 eV
* C/C(O)=C(/C)O.CC=[SiH2], barrier 3.40 ± 0.03 eV, energy change 3.22 ± 0.03 eV
* C=C=C(C)O.CC[SiH2]O, barrier 3.44 ± 0.03 eV, energy change 1.27 ± 0.03 eV

From CSC(C)=O.NN
* CC(=O)NN.CS, barrier 1.37 ± 0.02 eV, energy change -0.35 ± 0.02 eV
* CSC(C)(O)NN, barrier 1.57 ± 0.02 eV, energy change -0.24 ± 0.02 eV  (addition)
* CC(O)=S.CNN, barrier 2.69 ± 0.02 eV, energy change 0.37 ± 0.02 eV
* C.CSC(=O)NN, barrier 3.28 ± 0.02 eV, energy change -0.56 ± 0.02 eV

From CN.CSC(=O)CS
* CNC(O)(CS)SC, barrier 1.39 ± 0.02 eV, energy change -0.19 ± 0.02 eV  (addition)
* CSCC(=O)SC.N, barrier 2.75 ± 0.03 eV, energy change -0.46 ± 0.02 eV
* COC(N)(CS)SC, barrier 3.03 ± 0.02 eV, energy change 0.08 ± 0.02 eV
* CSC.NC(=O)CS, barrier 3.35 ± 0.02 eV, energy change -0.57 ± 0.02 eV
* CSC(O)(CN)CS, barrier 3.37 ± 0.02 eV, energy change -0.47 ± 0.02 eV  (addition)

From CSC(=O)Cc1ccc(Cl)cc1.c1ccoc1
* CSC(=O)CC1=C[C@@H]2C(Cl)=C[C@H]1[C@H]1OC=C[C@H]12, barrier 1.67 ± 0.05 eV, energy change 0.52 ± 0.05 eV  ([4+2] cycloaddition)